Computed reactions, easiest found (electronic energies, gas phase; relative to the pair in contact; products in contact; from a machine-learned potential, ±0.5 kcal/mol)

reaction, barrier, reaction energy (kcal/mol)
C=C(C)/C=[NH+]/C.N>>CN/C=C(/C)C[NH3+],19,4
C=C(C)/C=[NH+]/C.N>>C=C(C)C=N.C[NH3+],82,7
C=C(C)C(C)=C=O.C=C[O-]>>C=C(C)/C(C)=C(/[O-])CC=O,6,-31
C=C(C)C(C)=C=O.C=C[O-]>>C=C([CH2-])C(C)=C=O.CC=O,22,15
C=C(C)C(C)=C=O.C=C[O-]>>C=COC(=C)C.CC#C[O-],36,18
C=C(C)C(C)=C=O.C=C[O-]>>C#CC.C=CO.CC#C[O-],63,33
C=C[O-].CC(C)(C)CC=C=O>>CC(C)(C)C/C=C(\[O-])CC=O,3,-25
C=C[O-].CC(C)(C)CC=C=O>>C=CO.CC(C)(C)CC#C[O-],4,2
CC(=C=O)CCl.CC(=O)[O-]>>CC(=O)OCC(C)=C=O.[Cl-],12,-9
CC(=C=O)CCl.CC(=O)[O-]>>CC(=O)OC(C)([C-]=O)CCl,42,36
CC(=O)[O-].CC=C=O>>C/C=C(\[O-])OC(C)=O,3,-2
CC(=O)[O-].CC=C=O>>CC(=O)OC(C)[C-]=O,41,36
CC#[O+].CC(=C=O)C(C)C>>C/C=C(/C)C#[O+].CC(C)=O,41,-23
CC#[O+].CC(O)=C=O>>C=C=O.CC(O)=C=[OH+],33,24
CC#[O+].CC(O)=C=O>>C=C(O)[O+]=C=C(C)O,90,25
CC#[O+].CC(F)=C=O>>C=C=O.CC(F)C#[O+],13,-3
CC#[O+].CC(F)=C=O>>C=C=[O+]/C(O)=C(/C)F,36,21
CC#[O+].CC(F)=C=O>>C/C(F)=C(\O)CC#[O+],40,-24